Computed reactions and their energies (gas phase, no zero-point energy; reactants and products apart; closed-shell steps only; machine-learned potential, ±3 kJ/mol)

reactant: C=C(C#CF)OC
product: C=C=C=CF.C=O
reaction energy: +32 kJ/mol

reactant: C=C(C#CF)OC
product: CCC(=O)C#CF
reaction energy: -86 kJ/mol

reactant: CC1=C(N)S1.COCN=C=N
product: COCN1C(=N)C1(C)C(N)=S
reaction energy: -175 kJ/mol

reactant: CC1=C(C)[SiH2]C(C)(C)C1
product: C=C=C(C)CC(C)(C)[SiH3]
reaction energy: +164 kJ/mol

reactant: CC1=C(C)[SiH2]C(C)(C)C1
product: C[C@@H]1[SiH2][C@]2(C)C[C@@]1(C)C2
reaction energy: +49 kJ/mol